Easiest reactions found, calculated (electronic energies, gas phase; relative to separate molecules; products apart, ions in contact; closed-shell steps only; machine-learned potential)

From CC(O)=C=C=C=S
- CC(=O)C#CC=S: activation energy 195 ± 2 kJ/mol, ΔE -51 ± 2 kJ/mol  ([1,5] hydrogen shift)
- CC(=O)C=C=C=S: activation energy 197 ± 9 kJ/mol, ΔE -73 ± 2 kJ/mol  ([1,3] hydrogen shift)
- CC(=[OH+])C1=C=C1[S-]: activation energy 198 ± 9 kJ/mol, ΔE 147 ± 2 kJ/mol  (ring closure (ring of 3))
- CC(=O)C1=CC1=S: activation energy 214 ± 9 kJ/mol, ΔE -24 ± 2 kJ/mol
- C=C(O)C#CC=S: activation energy 242 ± 2 kJ/mol, ΔE -18 ± 2 kJ/mol  ([1,5] hydrogen shift)
- OC1=C(C#CS)C1: activation energy 340 ± 2 kJ/mol, ΔE 123 ± 2 kJ/mol
- C.O=C=C=C=C=S: activation energy 399 ± 9 kJ/mol, ΔE 90 ± 9 kJ/mol  (loss of methane)

From O=NC1C=C2CN21
- O=N/C=C\C1=NC1: activation energy 44 ± 2 kJ/mol, ΔE -231 ± 2 kJ/mol  (ring opening)

From CC(=S)[C@H]1[C@@H](C)C[C@]1(C)O
- CC(=O)CC(C)/C=C(\C)S: activation energy 110 ± 3 kJ/mol, ΔE -60 ± 3 kJ/mol
- C=C(O)CC(C)/C=C(/C)S: activation energy 129 ± 3 kJ/mol, ΔE -16 ± 3 kJ/mol
- C=C(O)CC(C)/C=C(\C)S: activation energy 157 ± 3 kJ/mol, ΔE -11 ± 3 kJ/mol
- C/C=C/C(C)(O)/C=C(/C)S: activation energy 182 ± 3 kJ/mol, ΔE 2 ± 3 kJ/mol

From C=C(N)CSCPS
- NC1CSCP(S)C1: activation energy 192 ± 3 kJ/mol, ΔE -82 ± 2 kJ/mol
- NC1CSCPSC1: activation energy 262 ± 2 kJ/mol, ΔE -27 ± 2 kJ/mol
- CC(=N)CSCPS: activation energy 283 ± 2 kJ/mol, ΔE -12 ± 2 kJ/mol  ([1,3] hydrogen shift)
- C=C(N)CSC=P.S: activation energy 292 ± 2 kJ/mol, ΔE 140 ± 2 kJ/mol  (loss of hydrogen sulfide)

From COC(C)(C(=O)N=S)C1CC1
- CC1(C2CC2)OC[SH+]N=C1[O-]: activation energy 147 ± 9 kJ/mol, ΔE -20 ± 9 kJ/mol
- CO[C@]1(C)C([O-])=N[S+]=C[C@H]1C: activation energy 164 ± 9 kJ/mol, ΔE -135 ± 9 kJ/mol
- CO[C@]1(C)C(=O)N(S)[C@H]2C[C@H]21: activation energy 214 ± 9 kJ/mol, ΔE -155 ± 9 kJ/mol

From C/C=N\C1(C)C=C1C
- C=C/N=C(\C)C(=C)C: activation energy 202 ± 3 kJ/mol, ΔE -142 ± 2 kJ/mol

From CCO.CO/C=C/[N+](=O)[O-]
- CCO.COC=C=[N+]([O-])O: activation energy 170 ± 3 kJ/mol, ΔE 175 ± 3 kJ/mol

From O=[N+]([O-])/C=C/OC(F)(F)F.[N-]=[N+]=N
- O=[N+]([O-])[C@H]1N=NN[C@@H]1OC(F)(F)F: activation energy 81 ± 4 kJ/mol, ΔE -103 ± 4 kJ/mol  ([3+2] cycloaddition)
- [N-]=[N+]=NC(COC(F)(F)F)[N+](=O)[O-]: activation energy 147 ± 4 kJ/mol, ΔE -78 ± 4 kJ/mol  (addition)
- O=[N+](O)/C=C/OC(F)(F)F.[N-]=[N+]=[N-]: activation energy 186 ± 9 kJ/mol, ΔE 184 ± 9 kJ/mol  (hydrogen transfer between molecules)

From C1CN2CON1CO2
- OCN1CCN=CO1: activation energy 220 ± 9 kJ/mol, ΔE -163 ± 2 kJ/mol
- C1CN2COC(N1)O2: activation energy 287 ± 2 kJ/mol, ΔE -178 ± 2 kJ/mol
- C1NC2CN(CO2)O1: activation energy 309 ± 2 kJ/mol, ΔE -145 ± 2 kJ/mol

From C=[O+][O-].O=[N+]([O-])/C=C/B(O)O
- O=[N+]([O-])[C@H]1COO[C@@H]1B(O)O: activation energy -34 ± 3 kJ/mol, ΔE -272 ± 3 kJ/mol  ([3+2] cycloaddition)
- O=[N+]([O-])[C@H]1OOC[C@@H]1B(O)O: activation energy -27 ± 3 kJ/mol, ΔE -279 ± 3 kJ/mol  ([3+2] cycloaddition)

From CONC(=N)C(C)SCN
- C=O.CC(SCN)C(=N)N: activation energy 173 ± 3 kJ/mol, ΔE -102 ± 3 kJ/mol  (loss of formaldehyde)

From C1=COPC1.C[Si]1(O)CC1=S
- C[Si@]1(O)C=C1S[C@@H]1CCPO1: activation energy 92 ± 3 kJ/mol, ΔE -140 ± 3 kJ/mol  (addition)
- C[Si@]1(O[C@H]2CCPO2)CC1=S: activation energy 172 ± 3 kJ/mol, ΔE -78 ± 3 kJ/mol  (addition)